Lowest calculated barriers found (electronic energies, gas phase; products in contact; from a machine-learned potential, ±0.5 kcal/mol)

reactant: OC[N+]#CC1=CC1
product: C=O.[NH+]#CC1=CC1
barrier: 19 kcal/mol
reaction energy: 3 kcal/mol

reactant: OC[N+]#CC1=CC1
product: [OH+]=C/N=C\C1=CC1
barrier: 59 kcal/mol
reaction energy: -7 kcal/mol